Loss of ammonia: 12 computed examples (gas phase, no zero-point energy; products apart; closed-shell steps only; from a machine-learned potential)

barrier, reaction energy in kcal/mol
CO[C@H](N)O[C@](C)(N)O → COC(N)OC(C)=O.N: 36.3 ± 0.7, -0.2 ± 0.6
CCN(C)C(N)O → CCN(C)C=O.N: 40.5 ± 0.5, -5.8 ± 0.5
C[C@H]1C(=O)[C@H](C)S[C@@H]1N → CC1=CSC(C)C1=O.N: 54.6 ± 0.6, 7.0 ± 0.6
C=NC(N)(NC)C(C)=O → C=N/C(=N\C)C(C)=O.N: 58.0 ± 0.6, 8.6 ± 0.6
CCC(=O)/C(CN)=C(\C)F → C=C(F)C(=C)C(=O)CC.N: 62.7 ± 0.7, 15.7 ± 0.7
N[C@H]1C[C@H](S)C(O)=C1O → N.O=C1C(O)=CCC1S: 63.7 ± 0.6, 1.7 ± 0.6
C[C@H](ON)[C@@H](N)CC#CO → CC(/C=C/C#CO)ON.N: 65.9 ± 0.7, 14.1 ± 0.7
N[C@H]1C[C@H](S)C(O)=C1O → N.OC1=C(O)C(S)C=C1: 66.7 ± 0.6, 17.2 ± 0.6
C=C1C[C@H](N)[C@H](O)C[C@@H]1N → C=C1C=C[C@@H](O)[C@@H](N)C1.N: 72.3 ± 0.7, 13.2 ± 0.7
C/N=C/CC(C)ON → C/N=C/CCC=O.N: 74.2 ± 2.1, -28.9 ± 0.6
C[C@H](/C=N\N)[C@@H](C)N(C)N → C[C@@H](N(C)N)[C@]1(C)C=N1.N: 76.1 ± 2.1, 20.8 ± 0.7
CC(N)N(C)C(=O)C(C)(C)C → C=CN(C)C(=O)C(C)(C)C.N: 76.8 ± 0.8, 14.8 ± 0.8